Calculated reaction energies (gas phase, electronic energies; reactants and products apart; ±0.03 eV)

C=CC(=S)[SiH3:3].CN1C[S:1][NH:2]1>>C=CC(=S)[SiH2:3][NH:2]N(C)C[SH:1]
broken S1–N2, Si3–H4; formed S1–H4, N2–Si3
energy change -2.52 eV

* * *

C[C:2]#CC(Br)=[O:3].N[SiH:1](N)CO>>C[CH:2]=C=C(Br)[O:3][Si:1](N)(N)CO
broken Si1–H4; formed Si1–O3, H4–C2
energy change -1.82 eV

CC#C[C:2](Br)=[O:3].N[SiH](N)C[OH:1]>>CC#C[C:2](Br)([O:1]C[SiH](N)N)[OH:3]
broken O1–H4; formed O1–C2, H4–O3
energy change -0.26 eV

CC#C[C:3](Br)=[O:4].N[SiH:1](N)[CH2:2]O>>CC#C[C:3](Br)([CH2:2]O)[O:4][SiH:1](N)N
broken Si1–C2; formed Si1–O4, C2–C3
energy change -1.86 eV

* * *

O=C1OC[N:3]2C(=C1C=[O:1])[CH2:2]2>>O=C1OC[N:3]=C2C1=C[O:1][CH2:2]2
broken C2–N3; formed O1–C2
energy change -1.70 eV

O=C1OC[N:3]2C(=C1[CH:1]=O)[CH2:2]2>>O=C1OC[N:3]=C([CH3:2])C1=[C:1]=O
broken C1–H4, C2–N3; formed C2–H4
energy change -1.90 eV

O=CC1=C2C[N:1]2[CH2:2][O:3][C:4]1=O>>O=CC(C1=[N:1]C1)=[C:4]=O.[CH2:2]=[O:3]
broken N1–C2, O3–C4
energy change 1.34 eV

O=CC1=[C:1]2CN2[CH2:2][O:3][C:4]1=O>>O=CC([CH:1]1CN1[CH:2]=[O:3])=[C:4]=O
broken C2–H5, O3–C4; formed C1–H5
energy change -0.37 eV